Isomers, calculated energies in kcal/mol (gas phase, no zero-point energy; best shapes found)

C=C(CC)C(C#N)NBO  0.0
BNC1C(=N)OC=C1CC  40.2 ± 0.7
BNC(C#N)/C(=C\O)CC  44.8 ± 0.7
CC[C@@H]1[CH-][OH+]BN[C@@H]1C#N  77.9 ± 0.7

CCC/C(C#N)=C\Cl  0.0
C[C@@H]1C[C@@]1(C#N)CCl  5.4 ± 0.6
C=CCC(=C=N)CCl  27.2 ± 0.6
C[C@@H]1C[C@]12C(=N)[C@@H]2Cl  50.9 ± 0.6

C=CC(=O)C(C)(C)C=N  0.0
C=C=C(O)C(C)(C)C=N  23.8 ± 0.6
C=C=C(OC=N)C(C)C  26.3 ± 0.6
C=C=C1OC(N)C1(C)C  29.7 ± 0.6
C=C=C([O-])C(C)(C)C=[NH2+]  48.3 ± 0.6

NNC(=O)N=C=CF  0.0
NN/C(O)=N/C#CF  24.4 ± 0.6
N/N=C(\[O-])[NH+]=C=CF  30.8 ± 2.1